Calculated reaction path (gas phase, no zero-point energy; from a machine-learned potential, ±0.5 kcal/mol)

CC/N=C(\C)[SiH2]C → C.C=NC(=C)[SiH2]C (loss of methane)

20
reactant, positions in Å
C 0.64 -0.46 2.66
C 1.41 -0.13 1.39
N 0.50 0.42 0.40
C 0.09 -0.33 -0.56
C 0.51 -1.77 -0.79
Si -1.11 0.49 -1.77
C -1.53 2.21 -1.23
H -0.09 -1.25 2.46
H 1.31 -0.80 3.44
H 0.10 0.42 3.01
H 1.96 -1.00 1.04
H 2.15 0.65 1.61
H -0.06 -2.21 -1.60
H 0.34 -2.37 0.11
H 1.56 -1.84 -1.04
H -0.48 0.47 -3.11
H -2.31 -0.37 -1.86
H -0.63 2.81 -1.15
H -2.00 2.19 -0.24
H -2.21 2.68 -1.93

20
transition state, 79.0 kcal/mol above the reactant
C 0.42 -1.36 2.27
C 1.58 0.25 1.16
N 0.79 0.77 0.24
C 0.26 -0.08 -0.66
C 0.46 -1.48 -0.49
Si -1.01 0.63 -1.85
C -1.57 2.31 -1.30
H -0.44 -2.02 2.27
H 1.30 -1.90 2.61
H 0.21 -0.52 2.92
H 2.29 -0.54 0.94
H 1.81 0.87 2.02
H -0.17 -2.15 -1.06
H 0.30 -1.47 0.83
H 1.48 -1.84 -0.37
H -0.40 0.70 -3.20
H -2.13 -0.33 -1.93
H -0.71 2.97 -1.21
H -2.05 2.25 -0.33
H -2.27 2.74 -2.02

20
product, 18.6 kcal/mol relative to the reactant
C -0.10 -0.77 3.15
C 2.41 0.29 -0.02
N 1.16 0.49 -0.02
C 0.35 -0.36 -0.81
C 0.28 -1.68 -0.58
Si -0.70 0.51 -2.09
C -1.83 1.75 -1.28
H -0.88 -1.52 3.18
H 0.88 -1.25 3.19
H -0.20 -0.11 4.01
H 2.89 -0.48 -0.63
H 3.04 0.91 0.61
H -0.38 -2.31 -1.16
H -0.17 -0.19 2.24
H 0.85 -2.14 0.23
H 0.19 1.19 -3.05
H -1.46 -0.54 -2.81
H -1.24 2.47 -0.72
H -2.51 1.25 -0.59
H -2.42 2.29 -2.02

Bond lengths, start to saddle to product (Å; atoms in order): C1–C2 1.52, 2.27, 4.18; C5–H14 1.09, 1.33, 3.21; C1–H14 3.20, 1.45, 1.09


O=N[C@]1(F)N2B[C@]21O → O=C=[BH-]/N=C(/F)[NH+]=O

10
reactant, positions in Å
O 1.90 1.96 -0.43
N 1.26 1.21 0.25
C 0.25 0.41 -0.51
F 0.50 0.43 -1.84
N -1.10 0.68 -0.11
B -1.62 -0.63 -0.24
C -0.15 -0.85 0.14
O 0.37 -1.30 1.28
H -2.68 -1.13 -0.33
H 1.14 -0.78 1.53

10
transition state, 25.8 kcal/mol above the reactant
O -2.08 -0.57 1.44
N -1.30 0.05 0.80
C -0.33 -0.49 -0.22
F -1.02 -1.28 -1.07
N 0.89 -0.95 0.30
B 1.72 -0.09 -0.47
C 0.39 0.79 -0.58
O -0.03 1.86 -0.07
H 2.88 -0.06 -0.70
H -0.99 1.22 0.69

10
product, -33.5 kcal/mol relative to the reactant
O -2.33 -0.10 1.09
N -1.10 -0.13 0.84
C -0.48 -1.00 -0.00
F -1.28 -1.93 -0.47
N 0.78 -1.00 -0.27
B 1.52 0.18 -0.30
C 0.68 1.41 -0.73
O 0.14 2.24 -1.30
H 2.67 0.36 -0.14
H -0.46 0.44 1.40

Bond lengths, start to saddle to product (Å; atoms in order): C3–C7 1.47, 1.51, 2.77; N5–C7 1.82, 2.00, 2.45; O8–H10 0.97, 1.38, 3.30; N2–H10 2.37, 1.22, 1.02